Calculated reactions (gas phase, no zero-point energy; products apart; closed-shell steps only; from a machine-learned potential)

reactant: CC(=C(C)[NH:2][OH:3])[CH3:1]
product: CC(C(C)=[NH:2])=[CH2:1].[OH2:3]
bonds: broken C1-H4, N2-O3; formed O3-H4
reaction energy: -29.9 ± 0.5 kcal/mol
barrier: 40.5 ± 2.1 kcal/mol

reactant: CC(=[C:1](C)C)[NH:2][OH:3]
product: CC([C:1](C)(C)[OH:3])=[NH:2]
bonds: broken N2-O3; formed C1-O3
reaction energy: -45.2 ± 0.5 kcal/mol
barrier: 41.9 ± 0.5 kcal/mol

reactant: CC(=C(C)[NH:2]O)[CH3:1]
product: CC(/C(C)=[N:2]/O)=[CH2:1].[H:3][H:4]
bonds: broken C1-H3, N2-H4; formed H3-H4
reaction energy: 17.6 ± 0.5 kcal/mol
barrier: 57.4 ± 0.5 kcal/mol

reactant: C[C:1](C)=[C:2](C)N[OH:3]
product: C[CH:1](C)[C:2]1(C)N[O:3]1
bonds: broken O3-H4; formed C1-H4, C2-O3
reaction energy: 1.0 ± 0.5 kcal/mol
barrier: 66.5 ± 0.5 kcal/mol

reactant: CC1=C(N=C=O)[CH:1](CCl)[O:2]1
product: CC(/C(N=C=O)=[CH:1]/CCl)=[O:2]
bonds: broken C1-O2
reaction energy: -28.4 ± 0.7 kcal/mol
barrier: 29.2 ± 0.7 kcal/mol

reactant: CC1=C(N=C=O)[CH:1](CCl)[O:2]1
product: CC(/C(N=C=O)=[CH:1]\CCl)=[O:2]
bonds: broken C1-O2
reaction energy: -23.2 ± 0.7 kcal/mol
barrier: 34.5 ± 0.7 kcal/mol

reactant: O=[C:2]=NC1=C([CH3:1])OC1CCl
product: O=[CH:2]/N=C1\C(=[CH2:1])OC1CCl
bonds: broken C1-H3; formed C2-H3
reaction energy: 15.1 ± 0.7 kcal/mol
barrier: 53.5 ± 0.7 kcal/mol